Loss of ethanol: 5 computed examples (gas phase, no zero-point energy; products apart; closed-shell steps only; machine-learned potential, ±0.7 kcal/mol)

barrier, reaction energy in kcal/mol
C#CCOC(N)(CC)OCC>>C#CCO/C(N)=C\C.CCO  58  24
CCOC1NCN1C>>CCO.CN1C=NC1  47  16
C=C(CF)/N=C(/C)OCC>>C=C=NC(=C)CF.CCO  74  34
CCONC(C)N>>CC(=N)N.CCO  63  -31
C#CCOC(N)(CC)OCC>>C#CCOC(=N)CC.CCO  50  10